Lowest calculated barriers found (gas phase, no zero-point energy)

reaction, barrier, reaction energy (eV)
C=C/C=C(\C=C)C(=O)[SiH3]>>C=C=C(/C=C\C)C(=O)[SiH3]  1.70 ± 0.03  0.46 ± 0.03
C=C/C=C(\C=C)C(=O)[SiH3]>>C=C=C/C(=C\C)C(=O)[SiH3]  1.78 ± 0.03  0.46 ± 0.03
C=C/C=C(\C=C)C(=O)[SiH3]>>C=CC1CC=C1C(=O)[SiH3]  2.01 ± 0.03  0.46 ± 0.03
C=C/C=C(\C=C)C(=O)[SiH3]>>O=C([SiH3])C1=CCCC=C1  2.02 ± 0.09  -0.95 ± 0.03
C=C/C=C(\C=C)C(=O)[SiH3]>>O=C([SiH3])C1=CC[C@@H]2C[C@H]12  2.37 ± 0.09  -0.43 ± 0.03
C=C/C=C(\C=C)C(=O)[SiH3]>>C=CC(=C=O)/C=C\C[SiH3]  2.69 ± 0.03  -0.14 ± 0.03
C=C/C=C(\C=C)C(=O)Cl>>O=C(Cl)C1=CCCC=C1  1.21 ± 0.03  -0.92 ± 0.03
C=C/C=C(\CF)C(=O)CN>>C/C=C\C(=C/F)C(=O)CN  1.71 ± 0.03  0.03 ± 0.03
C=C/C=C(\CF)C(=O)CN>>C=C(/C=C\CF)C(=O)CN  2.28 ± 0.03  0.12 ± 0.03
C=C/C=C(\CF)C(=O)CN>>NCC1=C(CF)C=CCO1  3.01 ± 0.09  0.04 ± 0.03
C=C/C=C(\CF)C(=O)CN>>NCC(=O)[C@@H]1C=CC[C@@H]1F  3.53 ± 0.03  -0.65 ± 0.03
C=C/C=C(\CF)C(=O)CN>>NC/C(O)=C(\CF)C1C=C1  3.71 ± 0.03  2.04 ± 0.03